Lowest calculated barriers found (gas phase, no zero-point energy; relative to the pair in contact; products in contact; ±2 kJ/mol)

**C/N=C\COC.[OH-]**
  C[N-]/C=C/OC.O   ΔE = -49 kJ/mol; Ea = 15 kJ/mol
  O.[CH2-]/N=C\COC   ΔE = +12 kJ/mol; Ea = 41 kJ/mol

---

**C=NCC1CO1.[OH-]**
  C=N/C=C/C[O-].O   ΔE = -143 kJ/mol; Ea = 17 kJ/mol
  O.[CH-]=NCC1CO1   ΔE = +18 kJ/mol; Ea = 26 kJ/mol
  C=NC[C-]1CO1.O   ΔE = +35 kJ/mol; Ea = 41 kJ/mol

---

**C=NCS(C)=O.[OH-]**
  C=N/C=S(/C)[O-].O   ΔE = -44 kJ/mol; Ea = 3 kJ/mol
  O.[CH-]=NCS(C)=O   ΔE = +51 kJ/mol; Ea = 63 kJ/mol
  C=NCO.CS[O-]   ΔE = -42 kJ/mol; Ea = 109 kJ/mol

---

**C=NCF.[OH-]**
  O.[CH-]=NCF   ΔE = +22 kJ/mol; Ea = 31 kJ/mol
  C=N[CH-]F.O   ΔE = +2 kJ/mol; Ea = 31 kJ/mol
  C=NCO.[F-]   ΔE = -56 kJ/mol; Ea = 36 kJ/mol